Calculated relative energies of isomers, kcal/mol (gas phase, electronic energies; best shapes found; from a machine-learned potential, ±0.6 kcal/mol)

| isomer | energy |
|---|---|
| CC1=C(CCl)CC(C)S1 | 0.0 |
| CC1=C(CCl)CCCS1 | 1.5 |
| C=CC/C(CCl)=C(/C)S | 23.5 |